Computed reactions, easiest found (electronic energies, gas phase; relative to separate molecules; closed-shell steps only; machine-learned potential, ±0.6 kcal/mol)

reactant: C=NC=C=CN.CC(=N)C(C)P
product: CC(=N)C(C)PCNC=C=CN
reaction energy: -21.5 kcal/mol
barrier: 35.7 kcal/mol

reactant: C=NC=C=CN.CC(=N)C(C)P
product: C=NC#C[C@H](N)[C@](C)(N)[C@H](C)P
reaction energy: -11.4 kcal/mol
barrier: 36.6 kcal/mol

reactant: C[C@H]1[C@@H](S)C[C@@]1(C)CS
product: CCC(C)(CS)CC=S
reaction energy: -2.1 kcal/mol
barrier: 65.6 kcal/mol

reactant: C[C@H]1[C@@H](S)C[C@@]1(C)CS
product: CC(C=S)C(C)(C)CS
reaction energy: -2.1 kcal/mol
barrier: 67.1 kcal/mol

reactant: C[C@H]1[C@@H](S)C[C@@]1(C)CS
product: C/C(=C\S)[C@@H](C)[C@H](C)S
reaction energy: -3.5 kcal/mol
barrier: 67.4 kcal/mol

reactant: CCC(=S)CP.C[Si]1(C)CC1
product: CCC(S)(CP)C[Si]1(C)CC1
reaction energy: -14.3 kcal/mol
barrier: 64.9 kcal/mol

reactant: C1=CNC1.CC1=C2OC12
product: CC1=C2OC12C1CNC1
reaction energy: -36.6 kcal/mol
barrier: 14.8 kcal/mol

reactant: C=C=C(P)C=C.C=NCN(C)S
product: C=C=C(P)C(C)C/N=C/N(C)S
reaction energy: -34.6 kcal/mol
barrier: 31.2 kcal/mol

reactant: C/C=N/C(C)=C\N
product: CC/N=C(/C)C=N
reaction energy: 2.0 kcal/mol
barrier: 34.6 kcal/mol